Computed activation energies (gas phase, electronic energies; relative to separate molecules; closed-shell steps only; from a machine-learned potential)

Start: CNC(C)N=S.O=C(S)NCO
→ CNC(C)NSOC(=S)NCO: barrier 5.6 ± 2.2 kcal/mol


Start: O/C=C/C#CSCO
→ C=O.O/C=C/C=C=S: barrier 33.6 ± 0.6 kcal/mol
→ O=CCC#CSCO: barrier 60.5 ± 0.6 kcal/mol


Start: C=C1COC(C)N(C#N)C1
→ C=C1CN=C=NC(C)OC1: barrier 43.4 ± 0.7 kcal/mol
→ C=C(C)CN(C#N)C(C)=O: barrier 56.1 ± 0.7 kcal/mol
→ C=COCC(=C)CNC#N: barrier 68.0 ± 0.7 kcal/mol
→ CC1OCC12CN=C=NC2: barrier 96.7 ± 2.1 kcal/mol


Start: CONC(O)=C=O
→ C=O.N=C(O)C=O: barrier 15.2 ± 0.5 kcal/mol
→ COC(=O)C(=N)O: barrier 23.1 ± 0.5 kcal/mol


Start: C=C(O)CCP.N=C(Cl)C1=C(Cl)OO1
→ N=C(Cl)[C@]1(CC(=O)CCP)OO[C@@H]1Cl: barrier 30.6 ± 1.0 kcal/mol


Start: CN[C@H]1C[C@@H]1C[SiH](C)C
→ CNCC/C=C\[SiH](C)C: barrier 62.3 ± 0.7 kcal/mol


Start: C=CC(=O)/C(=C\C)CC(C)=O
→ C=CC1(O)OC(=C)C/C1=C/C: barrier 49.4 ± 0.4 kcal/mol
→ C=CC1=C2C[C@](C)(O1)O[C@@H]2C: barrier 52.5 ± 0.5 kcal/mol
→ C=CC(=O)C1=C[C@H](C)O[C@@H]1C: barrier 59.6 ± 0.5 kcal/mol


Start: OC(Br)COCCF
→ Br.O=CCOCCF: barrier 33.2 ± 0.6 kcal/mol
→ Br.O/C=C/OCCF: barrier 45.4 ± 0.6 kcal/mol
→ C=COCC(O)Br.F: barrier 67.3 ± 0.6 kcal/mol
→ C=CF.OCC(O)Br: barrier 75.8 ± 0.6 kcal/mol
→ FCCO/C=C/Br.O: barrier 83.9 ± 0.6 kcal/mol


Start: NC1C(=S)CCN1S
→ SN1CC[C@]2(S)N[C@H]12: barrier 52.3 ± 0.6 kcal/mol
→ N=CC(=S)CCNS: barrier 59.5 ± 0.6 kcal/mol


Start: C=C(N)/C(Cl)=C/Br
→ NC1=C(Cl)C(Br)C1: barrier 33.2 ± 0.5 kcal/mol
→ CC(=N)/C(Cl)=C/Br: barrier 64.6 ± 0.5 kcal/mol
→ NC1(Cl)C/C1=C/Br: barrier 76.8 ± 0.5 kcal/mol


Start: CC1(S)CO1
→ CC(=S)CO: barrier 35.2 ± 0.4 kcal/mol
→ CC(=O)CS: barrier 48.9 ± 0.4 kcal/mol
→ C=C(S)CO: barrier 56.6 ± 0.4 kcal/mol
→ COC(C)=S: barrier 65.3 ± 0.3 kcal/mol
→ C.S=C1CO1: barrier 88.0 ± 0.3 kcal/mol


Start: C/C(O)=C\NO.O=c1cco[nH]1
→ CC(=O)[C@H](NO)[C@@]1(O)C=CON1: barrier 27.8 ± 0.8 kcal/mol
→ C/C(=C\NO)OC1(O)C=CON1: barrier 32.1 ± 0.8 kcal/mol
→ CC(=O)[C@H](NO)[C@@H]1CC(=O)NO1: barrier 33.0 ± 0.8 kcal/mol